[1,3] shift of a group, calculated barrier and reaction energy (gas phase, no zero-point energy; closed-shell steps only; machine-learned potential)

(barrier, reaction energy; kJ/mol)
CC(=N)C(C)([SiH3])Cl → C/C(Cl)=C(/C)N[SiH3]: 194 ± 2, -40 ± 2
N/C(CCF)=C1\CS1 → C=C1SC1(N)CCF: 108 ± 9, -5 ± 2
CNC#CN(C)OC → CN=C=C(NC)OC: 143 ± 3, -179 ± 2
C[BH-](C)[n+]1ccccc1F → CBN1C=CC=CC1(C)F: 224 ± 3, -26 ± 3
C#C[C@H]1S[C@@H]1N=C → C#CC1CN=CS1: 190 ± 2, -90 ± 2
O=C1OCC1(O)N=S → O=C1OCSN=C1O: 165 ± 9, -144 ± 9
CC1(C)OC1(C)/C=C/F → CC1=CC(F)OC1(C)C: 190 ± 3, -129 ± 3
CC(C)OC(=N)N → CC(C)NC(N)=O: 237 ± 2, -75 ± 2
N#CN=C=O → N#COC#N: 463 ± 9, 183 ± 2
C#CO/C(=C\S)OCC → CCO/C(C=C=O)=C/S: 237 ± 3, -192 ± 3